[3,3] sigmatropic shift, calculated barrier and reaction energy (gas phase, no zero-point energy; machine-learned potential)

(barrier, reaction energy; eV)
C=C1SCC=CC1C | C=C[C@H]1CC(=S)[C@@H]1C | 2.09 ± 0.02 | +0.74 ± 0.02
CC#CCOC(C)=O | C=C=C(C)OC(C)=O | 1.93 ± 0.02 | +0.10 ± 0.01
C=C1SCC=CC1C | C=C[C@H]1CC(=S)[C@H]1C | 2.19 ± 0.02 | +0.81 ± 0.03
O=C=C1CN=C(S)SC1 | C=C1CN(C(=S)S)C1=O | 1.56 ± 0.03 | -0.22 ± 0.03
C=C(C)CC(=N)N=N | C=C(C)CNN=C=N | 2.02 ± 0.02 | +0.25 ± 0.02
C=COC(=C)OCC=N | C=CNCC(=O)OC=C | 1.34 ± 0.03 | -1.17 ± 0.03